Calculated barriers (gas phase, no zero-point energy; relative to separate molecules; machine-learned potential, ±0.8 kcal/mol)

Start: C#CC(=N)C=N.C=CNC1=NC1

| product | barrier (kcal/mol) | kind |
|---|---|---|
| N=CC1=C=CCC(NC2=NC2)N1 | 28.6 | [4+2] cycloaddition |
| C=C(C/C=N/C1=NC1)C(=N)C=N | 32.0 | addition |
| C=C/N=C1/CN1C(=C)C(=N)C=N | 45.9 | addition |